Ring opening, calculated (gas phase, electronic energies; closed-shell steps only)

barrier, reaction energy in kcal/mol
- CO[C@]1(C)NO[C@@H](CCl)C1=O → COC(C)([NH+]=O)/C([O-])=C/CCl: 49 ± 2, 45 ± 2
- CC1=CCC1(C)C(Cl)Cl → C=C/C(C)=C(/C)C(Cl)Cl: 37 ± 1, -4 ± 1
- C=C1NN(F)[C@H](O)[C@H]2CC=C12 → C=CC1=CC(O)N(F)NC1=C: 42 ± 1, -13 ± 1
- CC[C@]1([C@](C)(S)CO)O[C@@H]1C → C[CH-]/[O+]=C(\CC)C(C)(S)CO: 69 ± 2, 44 ± 1
- O=C1C(F)=C1S → O=C=C(F)[C]S: 20 ± 1, 14 ± 1
- CN1C2CC(=N)N21 → C[N+]1=CCC(=N)[N-]1: 28 ± 2, -28 ± 1
- O=NC1=C(CF)NS1 → N=C(CF)C(=S)N=O: 25 ± 2, -8 ± 1
- C/C=C/C1(C)CN(C)C1=O → C=[N+](C)/C([O-])=C(C)\C=C\C: 55 ± 1, 39 ± 1
- CC1=C(F)OC1 → C=C(C)C(=O)F: 24 ± 1, -42 ± 1
- C[C@H](O)C[C@@H]1C(=O)C=C1O → CC(O)C/C=C(/O)C=C=O: 33 ± 1, 7 ± 1